Calculated barriers for different R in [R]CSSCCC#N (gas phase, no zero-point energy; closed-shell steps only; lowest routes found; ±0.7 kcal/mol)

R = cyclobutyl: N#CCCSSCC1CCC1 → N#CCC=S.SCC1CCC1

barrier, kcal/mol
CSSCCC#N → CS.N#CCC=S: 70.5
N#CCCSSCC1CCC1 → N#CCC=S.SCC1CCC1: 72.1
CC(=O)CSSCCC#N → CC(=O)CS.N#CCC=S: 72.9
N#CCCSSCC#N → N#CCC=S.N#CCS: 73.2
N#CCCSSCC(F)F → FC(F)CS.N#CCC=S: 73.3